Calculated reactions (gas phase, no zero-point energy; relative to separate molecules; ±4 kJ/mol)

reactant: CCC1=[CH:1]C[CH2:2]1.NC(Cl)(Cl)[CH:4]=[CH2:3]
product: CCC1=[CH:2]C[CH:1]1[CH2:3][CH2:4]C(N)(Cl)Cl
bonds: broken C2–H5; formed C1–C3, H5–C4
barrier: 138 kJ/mol
reaction energy: -119 kJ/mol

reactant: CC[C:1]1=C[CH2:2]C1.NC(Cl)(Cl)[CH:4]=[CH2:3]
product: CC[C:1]1([CH2:3][CH2:4]C(N)(Cl)Cl)C=[CH:2]C1
bonds: broken C2–H5; formed C1–C3, H5–C4
barrier: 143 kJ/mol
reaction energy: -108 kJ/mol

reactant: CC[C:1]1=[CH:2]CC1.N[C:4](Cl)(C=[CH2:3])[Cl:5]
product: CC[C@:1]1([CH2:3]/C=[C:4](\N)Cl)CC[C@H:2]1[Cl:5]
bonds: broken C4–Cl5; formed C1–C3, C2–Cl5
barrier: 169 kJ/mol
reaction energy: -145 kJ/mol

reactant: C=[CH:3]C(N)(Cl)Cl.CC[C:1]1=[CH:2]CC1
product: C=[C:3](C(N)(Cl)Cl)[C:1]1(CC)CC[CH2:2]1
bonds: broken C3–H4; formed C1–C3, C2–H4
barrier: 353 kJ/mol
reaction energy: -103 kJ/mol